Easiest reactions found, calculated (electronic energies, gas phase; reactants and products apart; closed-shell steps only; from a machine-learned potential)

Reactant: C#C[C@](C)(F)[C@@](S)(C=O)CC
Product: C=C=C(C)F.CCC(=S)C=O
Reaction energy: 83 ± 3 kJ/mol
Barrier: 187 ± 3 kJ/mol

Reactant: C#C[C@](C)(F)[C@@](S)(C=O)CC
Product: C#CC(C)(F)C(=S)CC.[C-]#[O+].[H][H]
Reaction energy: 137 ± 3 kJ/mol
Barrier: 273 ± 3 kJ/mol

Reactant: C#C[C@](C)(F)[C@@](S)(C=O)CC
Product: C=C=C(C)F.CCC(S)=C=O
Reaction energy: 95 ± 3 kJ/mol
Barrier: 283 ± 3 kJ/mol

Reactant: C#C[C@](C)(F)[C@@](S)(C=O)CC
Product: C#CC(C)(F)C(=S)CC.C=O
Reaction energy: 116 ± 3 kJ/mol
Barrier: 295 ± 3 kJ/mol

Reactant: C#C[C@](C)(F)[C@@](S)(C=O)CC
Product: C#CC(C)(F)C(=S)C=O.CC
Reaction energy: 103 ± 3 kJ/mol
Barrier: 326 ± 3 kJ/mol

Reactant: C#C[C@](C)(F)[C@@](S)(C=O)CC
Product: C=C1CC[C@](S)(C=O)[C@@]1(C)F
Reaction energy: -141 ± 3 kJ/mol
Barrier: 337 ± 3 kJ/mol

Reactant: CNC1(C)CC1=O
Product: C=C([O-])/C(C)=[NH+]/C
Reaction energy: -52 ± 2 kJ/mol
Barrier: 26 ± 2 kJ/mol

Reactant: CNC1(C)CC1=O
Product: C=C(NC)C(C)=O
Reaction energy: -145 ± 2 kJ/mol
Barrier: 228 ± 2 kJ/mol

Reactant: OP1CC2(COC2=S)OCO1
Product: C=C1CP(O)OCO1.O=C=S
Reaction energy: -84 ± 3 kJ/mol
Barrier: 183 ± 3 kJ/mol

Reactant: OP1CC2(COC2=S)OCO1
Product: S[C@]12OC[C@@]13CP(OCO3)O2
Reaction energy: 37 ± 3 kJ/mol
Barrier: 190 ± 3 kJ/mol

Reactant: OP1CC2(COC2=S)OCO1
Product: C=O.OP1CC(=C=S)OCO1
Reaction energy: 146 ± 3 kJ/mol
Barrier: 263 ± 3 kJ/mol

Reactant: OP1CC2(COC2=S)OCO1
Product: O=COC1(CPO)COC1=S
Reaction energy: 66 ± 3 kJ/mol
Barrier: 300 ± 3 kJ/mol

Reactant: OP1CC2(COC2=S)OCO1
Product: OCC12CP(OCO1)OC2=S
Reaction energy: -48 ± 3 kJ/mol
Barrier: 309 ± 3 kJ/mol

Reactant: OP1CC2(COC2=S)OCO1
Product: OCOC1(/C=P/O)COC1=S
Reaction energy: 155 ± 3 kJ/mol
Barrier: 312 ± 3 kJ/mol

Reactant: OP1CC2(COC2=S)OCO1
Product: OCOP(O)CC1=COC1=S
Reaction energy: 115 ± 3 kJ/mol
Barrier: 360 ± 3 kJ/mol

Reactant: CNCC(C)(N)Cl
Product: CNCC(C)=N.Cl
Reaction energy: 81 ± 2 kJ/mol
Barrier: 83 ± 2 kJ/mol

Reactant: CNCC(C)(N)Cl
Product: C=C(N)CNC.Cl
Reaction energy: 92 ± 2 kJ/mol
Barrier: 97 ± 2 kJ/mol

Reactant: C=CN1CCC(F)=N1
Product: C=C[N+]1=CCC(F)[N-]1
Reaction energy: 81 ± 2 kJ/mol
Barrier: 248 ± 2 kJ/mol

Reactant: C=CN1CCC(F)=N1
Product: C=C[NH+]1CC=C(F)[N-]1
Reaction energy: 180 ± 2 kJ/mol
Barrier: 261 ± 2 kJ/mol

Reactant: C=CN1CCC(F)=N1
Product: C=C/C(F)=N\N=C/C
Reaction energy: 18 ± 2 kJ/mol
Barrier: 294 ± 2 kJ/mol

Reactant: C=CN1CCC(F)=N1
Product: C=C/N=N/C(F)C=C
Reaction energy: 93 ± 2 kJ/mol
Barrier: 370 ± 3 kJ/mol

Reactant: CCC(Cl)(C=O)CN
Product: CC[C@]1(Cl)CN[C@H]1O
Reaction energy: 45 ± 2 kJ/mol
Barrier: 222 ± 2 kJ/mol

Reactant: CCC(Cl)(C=O)CN
Product: CC/C(C=O)=C\N.Cl
Reaction energy: 24 ± 2 kJ/mol
Barrier: 234 ± 2 kJ/mol

Reactant: CCC(Cl)(C=O)CN
Product: C/C=C(/C=O)CN.Cl
Reaction energy: 62 ± 2 kJ/mol
Barrier: 240 ± 2 kJ/mol

Reactant: CCC(Cl)(C=O)CN
Product: C=O.CC/C(Cl)=C/N
Reaction energy: 106 ± 2 kJ/mol
Barrier: 262 ± 2 kJ/mol

Reactant: CCC(Cl)(C=O)CN
Product: C=C.NC/C(Cl)=C/O
Reaction energy: 141 ± 2 kJ/mol
Barrier: 272 ± 2 kJ/mol

Reactant: CCC(Cl)(C=O)CN
Product: CCC(=C=O)CN.Cl
Reaction energy: 87 ± 2 kJ/mol
Barrier: 300 ± 2 kJ/mol

Reactant: CCC(Cl)(C=O)CN
Product: C=N.CCC(Cl)C=O
Reaction energy: 108 ± 2 kJ/mol
Barrier: 452 ± 2 kJ/mol

Reactant: NC1=C=NNCC1
Product: C=C(N)C#N.C=N
Reaction energy: -141 ± 2 kJ/mol
Barrier: 48 ± 2 kJ/mol

Reactant: NC1=C=NNCC1
Product: N=C1C=NNCC1
Reaction energy: -189 ± 2 kJ/mol
Barrier: 112 ± 2 kJ/mol

Reactant: NC1=C=NNCC1
Product: C=C.N=NC#CN
Reaction energy: 148 ± 2 kJ/mol
Barrier: 230 ± 2 kJ/mol

Reactant: F[B-](F)(F)/[NH+]=C\C(F)(F)F
Product: F.FB(F)/N=C\C(F)(F)F
Reaction energy: 161 ± 3 kJ/mol
Barrier: 157 ± 3 kJ/mol

Reactant: F[B-](F)(F)/[NH+]=C\C(F)(F)F
Product: FB(F)NC(F)C(F)(F)F
Reaction energy: 4 ± 3 kJ/mol
Barrier: 157 ± 3 kJ/mol

Reactant: F[B-](F)(F)/[NH+]=C\C(F)(F)F
Product: F.FC(F)=C=[NH+][B-](F)(F)F
Reaction energy: 205 ± 3 kJ/mol
Barrier: 320 ± 3 kJ/mol

Reactant: F[B-](F)(F)/[NH+]=C\C(F)(F)F
Product: C#N.FB(F)F.FC(F)F
Reaction energy: 67 ± 3 kJ/mol
Barrier: 437 ± 9 kJ/mol

Reactant: COC1CCCC=C1CS
Product: C=O.SCC1=CCCCC1
Reaction energy: 45 ± 3 kJ/mol
Barrier: 215 ± 3 kJ/mol

Reactant: COC1CCCC=C1CS
Product: CO.SCC1=CCCC=C1
Reaction energy: 65 ± 3 kJ/mol
Barrier: 289 ± 3 kJ/mol

Reactant: COC1CCCC=C1CS
Product: C=C1C=CCCC1OC.S
Reaction energy: 76 ± 3 kJ/mol
Barrier: 292 ± 3 kJ/mol

Reactant: COC1CCCC=C1CS
Product: CC/C=C\C(=C\OC)CS
Reaction energy: 83 ± 3 kJ/mol
Barrier: 420 ± 9 kJ/mol

Reactant: N=C=C=NF.NC12O[S+]1[C-]2Cl
Product: N#C/C(=N\F)[C@]1(N)OS[C@H]1Cl
Reaction energy: -277 ± 3 kJ/mol
Barrier: 33 ± 3 kJ/mol

Reactant: N=C=C=NF.NC12O[S+]1[C-]2Cl
Product: [NH-]C(=C=NF)C1(N)O[S+]=C1Cl
Reaction energy: 34 ± 9 kJ/mol
Barrier: 61 ± 4 kJ/mol

Reactant: CC1=CNSC(C)O1
Product: CC(=O)C=N.CC=S
Reaction energy: 54 ± 2 kJ/mol
Barrier: 157 ± 2 kJ/mol

Reactant: CC1=CNSC(C)O1
Product: CC=S=N/C=C(/C)O
Reaction energy: 96 ± 2 kJ/mol
Barrier: 237 ± 2 kJ/mol

Reactant: CC1=CNSC(C)O1
Product: CC(=S)O/C(C)=C\N
Reaction energy: -19 ± 2 kJ/mol
Barrier: 238 ± 9 kJ/mol

Reactant: CC1=CNSC(C)O1
Product: C=CSN/C=C(/C)O
Reaction energy: 55 ± 2 kJ/mol
Barrier: 279 ± 3 kJ/mol

Reactant: F[C@H]1CCC2=CN[C@]21Cl
Product: N=CC1=C(Cl)C(F)CC1
Reaction energy: -118 ± 3 kJ/mol
Barrier: 124 ± 3 kJ/mol